Calculated relative energies of isomers, kJ/mol (gas phase, electronic energies; best shapes found; ±3 kJ/mol)

CC(=C\N)/C(F)=C\O  0
CC1=C(F)[C@@H](O)[C@H]1N  21
C[C@H]1[C@H](N)[C@@H]2O[C@]12F  79

---

N=C1OC(C(=O)F)=NCC1O  0
N=C1OCCN=C(C(=O)F)O1  52
N[C@@]12OC(C(=O)F)=NC[C@@H]1O2  63

---

FC1=C(S)C=CC1(F)F  0
FC(F)=C1CC(S)=C1F  94
FC1(F)[C@@H]2C=C(S)[C@@]21F  183

---

COC[C@@H]1CC[C@@H](CC(C)=O)C1=O  0
COC[C@@H]1CC[C@@H](/C=C(/C)O)C1=O  35
COCC1CCC(CC(C)=O)=C1O  38
CO/C=C/CCC(C=O)CC(C)=O  92

---

Fc1cc2c([nH]1)CNC2  0
FC1=NC2=C(CNC2)C1  20
FC1C=C2CNCC2=N1  32
C=NCC1=NC(F)C=C1  63
FC1C=NC2=C1CNC2  73
F[C@@H]1C[C@@]23CN2CC3=N1  177

---

CC[C@@H]1CC[C@H](C(F)F)C1=O  0
CCC1=C(O)C(C(F)F)CC1  35
CCC(=C=O)CCCC(F)F  96
C=CC(CC)/C(O)=C/C(F)F  119
CCC(C=O)CCC=C(F)F  126
C=CC(CC)/C(O)=C\C(F)F  129